[R]C(C)(OC)OC (loss of methanol): computed barriers for 24 substituents R (gas phase, no zero-point energy; closed-shell steps only; lowest routes found; from a machine-learned potential)

R = ethynyl: C#CC(C)(OC)OC → C#CC(=C)OC.CO

barrier, kcal/mol
COC(C)(OC)C(C)=O → C=C(OC)C(C)=O.CO: 63.5 ± 0.4
COC(C)(OC)C1CCC1 → C=C(OC)C1CCC1.CO: 60.9 ± 0.5
CCC(C)(OC)OC → C=C(CC)OC.CO: 63.8 ± 0.3
COC(C)(CO)OC → C=C(CO)OC.CO: 67.4 ± 0.3
COC(C)(OC)c1ccccc1 → C=C(OC)c1ccccc1.CO: 74.0 ± 0.5
COC(C)(OC)OC → C=C(OC)OC.CO: 71.5 ± 0.3
COC(C)(OC)c1ccncc1 → C=C(OC)c1ccncc1.CO: 74.2 ± 0.8
COC(C)(CC(=O)O)OC → C=C(CC(=O)O)OC.CO: 63.3 ± 0.4
COC(C)(OC)c1ccco1 → C=C(OC)c1ccco1.CO: 63.7 ± 0.4
COC(C)(F)OC → C=C(F)OC.CO: 74.0 ± 0.5
COC(C)(O)OC → C=C(O)OC.CO: 75.9 ± 0.3
COC(C)(CCO)OC → C=C(CCO)OC.CO: 63.2 ± 0.4
COC(C)OC → C=COC.CO: 67.0 ± 0.2
COC(C)(C)OC → C=C(C)OC.CO: 65.3 ± 0.3
COC(C)(OC)c1cccs1 → C=C(OC)c1cccs1.CO: 67.4 ± 0.8
COC(C)(CF)OC → C=C(CF)OC.CO: 67.2 ± 0.6
COC(C)(OC)Oc1ccccc1 → C=C(OC)Oc1ccccc1.CO: 74.0 ± 0.5
C=C(C)C(C)(OC)OC → C=C(C)C(=C)OC.CO: 62.9 ± 0.4
COC(C)(CCl)OC → C=C(CCl)OC.CO: 64.6 ± 0.6
C#CC(C)(OC)OC → C#CC(=C)OC.CO: 66.7 ± 0.4
COC(C)(C=O)OC → C=C(C=O)OC.CO: 63.9 ± 0.3
COC(C)(OC)OC(F)(F)F → C=C(OC)OC(F)(F)F.CO: 78.5 ± 0.8
C=CC(C)(OC)OC → C=CC(=C)OC.CO: 63.3 ± 0.3
COC(C)(Cl)OC → C=C(Cl)OC.CO: 74.4 ± 0.5